Partners for O=C(O)Cc1ccncc1: lowest calculated barriers found (gas phase, no zero-point energy; reactants and products apart; machine-learned potential, ±4 kJ/mol)

| partner | products | barrier (kJ/mol) | reaction energy (kJ/mol) |
|---|---|---|---|
| ozone | O=C(O)C[C@@]12C=CN=C[C@@H]1OOO2 | 51 | -97 |
| silane | OC(Cc1ccncc1)O[SiH3] | 167 | -106 |
| furan | O=C(Cc1ccncc1)OC1CC=CO1 | 152 | -5 |
| phosphaethene | CPOC(=O)Cc1ccncc1 | 54 | -139 |
| vinyl alcohol | O=CCC1CC(CC(=O)O)=CC=N1 | 176 | -10 |
| methanethiol | CSC1C=C(CC(=O)O)C=CN1 | 136 | +18 |
| hydrogen bromide | O.O=C(Br)Cc1ccncc1 | 114 | +33 |
| pyrrole | O=C(O)CC1=C[C@@H]2N=C[C@H]1[C@@H]1C=CN[C@@H]12 | 163 | +62 |